Isomers by computed energy, kcal/mol (gas phase, no zero-point energy; best shapes found; ±0.6 kcal/mol)

CCC1(N)OCCC=C1C < C/C=C/CCOC(=N)CC < CCC(=N)/C(C)=C\CCO < C=C/C=C(/C)C(N)(O)CC
0.0, 9.4, 10.1, 13.8

---

CC1CCC=C1N(C)C < C=CC(=C(C)C)N(C)C < C=C[C@@]1(N(C)C)C[C@H]1C < CN(C)[C@@H]1[C@H]2CC[C@]21C < CCCCC#CN(C)C
0.0, 21.0, 28.0, 32.2, 35.4

---

OC1C=CCN2CN12 < C=CCC(O)N1C=N1 < O/C=C/CCN1C=N1
0.0, 20.8, 22.2

---

C/N=C(/N)C(C)CO < CC(CO)C(=N)CN < C[C@@H](CO)[C@@]1(N)CN1
0.0, 2.0, 15.8

---

CCC(N)=C=NC(=S)Cl < CC1C(N)=C1NC(=S)Cl < C/C=C(\[C]N)NC(=S)Cl < C/C=C(/[C]N)NC(=S)Cl < CC1C(N)=C1/N=C(/S)Cl
0.0, 6.6, 7.7, 8.6, 15.1

---

CC(=S)/C(CCF)=N/P < C/C(S)=C(/CCF)N=P < C=C1SC1(CCF)NP
0.0, 4.3, 10.8